Lowest calculated barriers found (gas phase, electronic energies; products apart)

{"reactant": "NC(F)CCPCSCF", "reactions_kcal_mol": [{"product": "F.N[C]CCPCSCF", "barrier": 47.9, "reaction_energy": 50.4, "error": 0.7, "type": "loss of hydrogen fluoride"}, {"product": "F.N=CCCPCSCF", "barrier": 48.1, "reaction_energy": 18.2, "error": 0.7, "type": "loss of hydrogen fluoride"}, {"product": "NC(F)CC[PH]1(CF)CS1", "barrier": 66.5, "reaction_energy": 16.6, "error": 0.7}, {"product": "CF.NC(F)CCPC=S", "barrier": 73.8, "reaction_energy": 22.1, "error": 0.7, "type": "loss of fluoromethane"}, {"product": "NC(F)CCCPSCF", "barrier": 80.6, "reaction_energy": -11.5, "error": 0.7}, {"product": "F/C=C/CPCSCF.N", "barrier": 83.2, "reaction_energy": 25.6, "error": 0.7, "type": "loss of ammonia"}, {"product": "CCPCSCF.N=CF", "barrier": 106.6, "reaction_energy": 20.5, "error": 0.7}]}

{"reactant": "NC1=C(C=S)C(=C=O)CC1", "reactions_kcal_mol": [{"product": "N=C1CCC(=C=O)/C1=C/S", "barrier": 10.8, "reaction_energy": 7.3, "error": 0.7, "type": "[1,5] hydrogen shift"}, {"product": "NC1=CCC(C=O)=C1C=S", "barrier": 73.5, "reaction_energy": 3.7, "error": 0.7, "type": "[1,5] hydrogen shift"}]}

{"reactant": "C=C(PS)C(C)C#CCl", "reactions_kcal_mol": [{"product": "C[C@@H](C#CCl)[C@@]1(C)PS1", "barrier": 49.6, "reaction_energy": -7.7, "error": 0.6}, {"product": "C/C(=P/S)C(C)C#CCl", "barrier": 52.6, "reaction_energy": -5.3, "error": 0.6, "type": "[1,3] hydrogen shift"}, {"product": "C#CPS.CC=C=CCl", "barrier": 65.2, "reaction_energy": 30.3, "error": 0.6}]}

{"reactant": "CCC(=N)[C@@H](C)[C@@H](N)F", "reactions_kcal_mol": [{"product": "CCC(=N)C(C)C=N.F", "barrier": 49.6, "reaction_energy": 17.6, "error": 0.6, "type": "loss of hydrogen fluoride"}, {"product": "C/C=C(/N)CC.N=CF", "barrier": 55.8, "reaction_energy": 25.8, "error": 0.6}, {"product": "C=C.C[C@H](C=N)[C@@H](N)F", "barrier": 92.4, "reaction_energy": 31.3, "error": 2.1, "type": "loss of ethylene"}, {"product": "CC.C[C@@H]1C(=N)N[C@H]1F", "barrier": 113.9, "reaction_energy": 23.0, "error": 0.7, "type": "loss of ethane"}]}